Loss of hydrogen sulfide, calculated (electronic energies, gas phase; products apart; closed-shell steps only; ±0.6 kcal/mol)

reaction energy in kcal/mol
C[C@H](F)[C@@H](O)CCS>>C=C[C@H](O)[C@H](C)F.S  +22.3
C#CC1(S)OCN=C1Cl>>C#Cc1ocnc1Cl.S  -2.7
N#CC(S)CN>>N#CC1CN1.S  +31.9
CCC/C(C)=C(/CS)NC>>C=C(CCC)C(=C)NC.S  +17.7
N#CC(CS)CCl>>C=C(C#N)CCl.S  +20.9
CC1=NC(C)(S)CCC1>>CC1=CCCC(C)=N1.S  +17.9